Isomers by computed energy, kcal/mol (gas phase, electronic energies; best shapes found; ±0.6 kcal/mol)

| isomer | energy |
|---|---|
| O=CC(=S)C1C=CSC1 | 0 |
| O=C/C(S)=C\C1C=CS1 | 21 |
| C=CC(C=S)C(=S)C=O | 22 |
| O=CC(=S)[C@H]1[C@H]2CS[C@H]21 | 28 |
| O[C@@H]1S/C1=C\[C@H]1C=CS1 | 33 |

| isomer | energy |
|---|---|
| CCC(C)=C=C(C)CN=O | 0 |
| C=C(C#CCC)CNOC | 9 |
| CC=C=C=C(C)CNOC | 16 |
| CCC#CC1(C)CN1OC | 17 |

| isomer | energy |
|---|---|
| C[C@]12ON=C[C@H]1[C@@H]2Cl | 0 |
| CC1=C(/C=[NH+]\[O-])C1Cl | 32 |
| CC1=C(CN=O)C1Cl | 43 |
| CC1=CC1(Cl)CN=O | 44 |

| isomer | energy |
|---|---|
| CC(C#CN)NC=O | 0 |
| C/C(C#CN)=N/CO | 16 |
| CC(C=C=N)N1CO1 | 54 |
| CC(C#CN)N1CO1 | 67 |

| isomer | energy |
|---|---|
| CC/C(=N\C)C(C)=O | 0 |
| CC/C(=N/C)C(C)=O | 5 |
| CCC1=C(C)ON1C | 56 |

| isomer | energy |
|---|---|
| O=C(N1CCOC1)C(Cl)(Cl)Br | 0 |
| C=CN(CO)C(=O)C(Cl)(Cl)Br | 6 |
| C=COCNC(=O)C(Cl)(Cl)Br | 8 |
| ClC(Cl)(Br)C1=NCOCCO1 | 17 |
| C=COC/N=C(\O)C(Cl)(Cl)Br | 19 |

| isomer | energy |
|---|---|
| C#CC(=C)C(N)=O | 0 |
| NC#CCC=C=O | 27 |
| C#COC(N)=C=C | 65 |

| isomer | energy |
|---|---|
| C[C@@H]1CN[C@H]1OC=O | 0 |
| C[C@]12CN[C@H]1OCO2 | 12 |
| CC1(OCO)C=NC1 | 26 |
| C=C1CNC1OCO | 30 |
| CC1=CNC1OCO | 31 |

| isomer | energy |
|---|---|
| O=C1OCC1F | 0 |
| O=C(F)C1CO1 | 6 |
| O=C1OC1CF | 15 |
| O=C=C(F)CO | 25 |
| OC1=C(F)CO1 | 37 |

| isomer | energy |
|---|---|
| CC1S/C(=N\O)N1C | 0 |
| C=NC(C)S/C=N/O | 7 |
| CC1SN([O-])C=[N+]1C | 16 |
| C[C@H]1S[C@@H](N=O)N1C | 26 |
| C/C=[N+](\C)C([S-])N=O | 37 |
| C/C=[N+](/C)C([S-])N=O | 39 |